Loss of formaldehyde, calculated barrier and reaction energy (gas phase, no zero-point energy; products apart; closed-shell steps only; from a machine-learned potential)

(barrier, reaction energy; eV)
C/C(=C(\N)S)N(C=O)C1=[S+][BH2-]1>>C/C(=N\C1=[S+][BH2-]1)C(N)=S.C=O  2.78 ± 0.03  1.03 ± 0.03
C=CC(O)(P)OC>>C/C=C(\O)P.C=O  2.07 ± 0.02  0.34 ± 0.02
C=CPC(=C)OCO>>C=CPC(=C)O.C=O  2.14 ± 0.02  0.62 ± 0.02
O=C(CO)CC(P)Cl>>C=O.O=CCC(P)Cl  4.68 ± 0.02  1.15 ± 0.02
CCCCC(C)(S)CO>>C=O.CCCCC(C)S  4.04 ± 0.03  0.89 ± 0.03
CCOC#CC(C)(C)OC>>C=O.CCOC=C=C(C)C  1.90 ± 0.02  0.08 ± 0.02
C/C=C\C(C)N(N)CO>>C/C=C\C(C)NN.C=O  1.80 ± 0.03  0.91 ± 0.03
COS/C(O)=C(\C)S>>C=O.CC(S)C(O)=S  1.52 ± 0.02  -0.37 ± 0.02
OCSN(S)S>>C=O.SN(S)S  2.45 ± 0.02  0.91 ± 0.02
COCCC#N>>C=O.CCC#N  3.95 ± 0.09  0.35 ± 0.02
CO[C@@H]1CC(=O)[C@@H](OC)CO1>>C=O.COC1CC(O)=CCO1  2.54 ± 0.02  0.89 ± 0.02
C=CPC(=C)OCO>>C=CPC(C)=O.C=O  1.48 ± 0.02  0.10 ± 0.02